Loss of water: 6 computed examples (gas phase, electronic energies; products apart; closed-shell steps only)

(barrier, reaction energy; kcal/mol)
OC/C=C\C=N\B(O)O>>C=CC=C=NB(O)O.O  84.0 ± 2.1  +13.6 ± 0.6
CCC(=N)CCO>>C=CC(=N)CC.O  70.3 ± 0.5  +12.9 ± 0.5
BC(C)CNCO>>BC(C)CN=C.O  54.2 ± 0.5  +10.4 ± 0.5
C=NC(=C)C(O)CC>>C=NC(=C)/C=C/C.O  76.2 ± 0.6  +9.7 ± 0.6
CC(C)C(=C=CN)C(N)O>>CC(C)C(=C=CN)C=N.O  51.0 ± 0.7  +11.2 ± 0.7
O=NC1(O)CCCO1>>O.O=NC1=CCCO1  74.9 ± 0.6  +25.5 ± 0.6